Lowest calculated barriers found (gas phase, no zero-point energy; relative to the pair in contact; products in contact; machine-learned potential, ±0.9 kcal/mol)

O=[N+]([O-])c1ccc(CCBr)cc1.[F-]
→ O=[N+]([O-])c1ccc(CCF)cc1.[Br-]: activation energy 7.2 kcal/mol; energy change -27.1 kcal/mol
→ C=Cc1ccc([N+](=O)[O-])cc1.F.[Br-]: activation energy 12.4 kcal/mol; energy change -29.6 kcal/mol
→ [O-][N+]([O-])=C1C=CC(CF)(CBr)C=C1: activation energy 86.2 kcal/mol; energy change 16.1 kcal/mol